[1,3] hydrogen shift, calculated (gas phase, electronic energies; closed-shell steps only; from a machine-learned potential)

(reaction energy, barrier; kcal/mol)
C/C([SiH3])=C\C(N)=O | C/C([SiH3])=C\C(=N)O | 11.5 ± 0.5 | 44.6 ± 0.5
C=C(C)/C(C)=C/N | C=C(C)C(C)C=N | 3.4 ± 0.5 | 70.6 ± 0.5
N/C=C/NC(O)O | NC/C=N/C(O)O | -1.7 ± 0.5 | 68.7 ± 0.5
CO/C=C\C=C\NC(C)=O | CO\C=C/C=C/N=C(\C)O | 12.0 ± 0.7 | 47.3 ± 0.7
C/C(O)=C/C(C)C | CC(=O)CC(C)C | -10.7 ± 0.3 | 61.7 ± 0.3
CCN/C=C(/O)SC | CC/N=C/C(O)SC | -4.6 ± 0.6 | 64.5 ± 0.6
C/C(=C\C(=O)O)CO | CC(=C=C(O)O)CO | 42.8 ± 0.3 | 77.6 ± 0.3
CSC(C)/C(C)=C/P | CS[C@@H](C)[C@H](C)C=P | 2.6 ± 0.6 | 64.6 ± 0.6
C/C(=C\S(C)=O)C(C)C | [CH2-][S+](O)/C=C(\C)C(C)C | 28.4 ± 0.6 | 49.1 ± 0.6
C=C(C)NC(F)S | C=C(C)[NH2+]C(F)[S-] | 23.9 ± 0.5 | 35.1 ± 0.5
CC(=O)N/C=C/C=C/F | CC(=O)/N=C/C/C=C/F | 11.7 ± 0.6 | 75.2 ± 0.6
C=C(O)C(=O)/C(C)=C/C | C/C=C(\C)C(=O)C(C)=O | -5.1 ± 0.4 | 64.6 ± 0.4
C=C/C(C)=N\CSCCl | C=CC(=C)NCSCCl | 3.4 ± 0.6 | 69.1 ± 0.6
CC(=O)O/C=C(\C)N | CC(=N)COC(C)=O | -4.5 ± 0.6 | 61.6 ± 0.6